Loss of chloride, calculated reaction energy (gas phase, no zero-point energy; relative to separate molecules; products in contact; closed-shell steps only; from a machine-learned potential, ±0.8 kcal/mol)

reaction energy in kcal/mol
CCN1CN=C(Cl)C1N | CCN1CN=CC1=[NH2+].[Cl-] | -9.8
C=N/C(N)=C\C(N)(Cl)[SiH2]CN | C=NC(=[NH2+])CC(=N)[SiH2]CN.[Cl-] | 2.3
C[C@H]1C=CC[C@H](Cl)N1C | CC1C=CC=C[NH+]1C.[Cl-] | 31.0
C=C(CO)NN.CC(Cl)NCCl | C/C(CO)=[NH+]/N.C=NC(C)Cl.[Cl-] | -3.3
C#C[C@](C)(O)[C@]1(Cl)C[SiH2]OS1 | C#CC(C)(O)C1=C[SiH2]O[SH+]1.[Cl-] | 35.5